Isomers, calculated energies in kcal/mol (gas phase, electronic energies; best shapes found; from a machine-learned potential, ±0.6 kcal/mol)

| isomer | energy |
|---|---|
| C=CC[C@]1(Cl)C[C@H](OC)S1 | 0.0 |
| C=C/C=C(\Cl)SC(C)OC | 2.6 |
| C=C[C@H](C(=S)Cl)[C@H](C)OC | 3.9 |

---

| isomer | energy |
|---|---|
| C/C=C(\C)C(=S)OC | 0.0 |
| CO/C(C)=C(\C)C=S | 10.7 |
| C/C=C1/SC1(C)OC | 19.5 |
| C/C=C1\SC1(C)OC | 20.0 |
| CO[C@]1(C)C(=S)[C@@H]1C | 34.9 |

---

| isomer | energy |
|---|---|
| CC1=C(N)CC(C)(F)N1 | 0.0 |
| C/C(F)=C\C(N)=C(\C)N | 18.8 |
| CC(=N)[C@@]1(N)C[C@H](F)C1 | 21.4 |
| C=C(F)C/C(N)=C(/C)N | 22.1 |
| CC(=N)[C@]1(N)C[C@@]1(C)F | 25.1 |

---

| isomer | energy |
|---|---|
| C=C(N)C(=S)N(C)CSC | 0.0 |
| C[C@]1(N)CN2CSC[C@]21S | 0.7 |
| C=C(N)C1(S)CSCN1C | 0.8 |
| C=C(N)C1([S-])CSC[NH+]1C | 13.3 |
| [CH-]=C([NH3+])C1(S)CSCN1C | 70.0 |

---

| isomer | energy |
|---|---|
| N#CNSC(Cl)C(=O)O | 0.0 |
| O=C(O)C(Cl)SC1=NN1 | 47.3 |
| OC1(O)C(Cl)SC2=NN21 | 59.3 |
| O=C([O-])C(Cl)SC1=N[NH2+]1 | 65.6 |

---

| isomer | energy |
|---|---|
| CCCN1CC(O)SN1 | 0.0 |
| CCCN(C)NSC=O | 6.0 |
| CCCN(CC=O)NS | 11.6 |
| CCCN1CC(O)S1=N | 12.1 |